[R]CC(=O)C=C with hydrogen bromide (addition): computed barriers for 11 substituents R (gas phase, no zero-point energy; relative to separate molecules; lowest routes found; machine-learned potential, ±0.7 kcal/mol)

R = fluoro: Br.C=CC(=O)CF → O=C(CF)CCBr

barrier, kcal/mol
Br.C=CC(=O)CC(=O)O → O=C(O)CC(=O)CCBr: 37.0
Br.C=CC(=O)C[Si](C)(C)C → C[Si](C)(C)CC(=O)CCBr: 37.0
Br.C=CC(=O)CC(C)(C)C → CC(C)(C)CC(=O)CCBr: 37.1
Br.C=CC(=O)CS → O=C(CS)CCBr: 37.2
Br.C=CC(=O)CF → O=C(CF)CCBr: 37.3
Br.C=CC(=O)CCCO → O=C(CCBr)CCCO: 37.3
Br.C=CC(=O)CCC(=O)O → O=C(O)CCC(=O)CCBr: 37.8
Br.C#CCC(=O)C=C → C#CCC(=O)CCBr: 38.5
Br.C=CC(=O)COC(C)=O → CC(=O)OCC(=O)CCBr: 38.6
Br.C=CC(=O)CCc1ccccc1 → O=C(CCBr)CCc1ccccc1: 39.4
Br.C=CC(=O)CSC → CSCC(=O)CCBr: 42.5